Isomers by computed energy, kcal/mol (electronic energies, gas phase; best shapes found; ±0.8 kcal/mol)

C=CN1SC(O)(CN)C=C1Cl  0
C/C=N/SC(O)(C#CCl)CN  29
C=CNSC(O)(C#CCl)CN  35